Isomers, calculated energies in kcal/mol (electronic energies, gas phase; best shapes found; ±0.4 kcal/mol)

| isomer | energy |
|---|---|
| CC/C([SiH3])=C/N | 0.0 |
| C/C=C(\[SiH3])CN | 5.2 |
| C=CC([SiH3])CN | 8.3 |
| NCC1([SiH3])CC1 | 11.8 |
| CCC(=[SiH2])CN | 26.0 |